Computed reactions and their energies (gas phase, electronic energies; products apart; closed-shell steps only; machine-learned potential, ±0.6 kcal/mol)

Reactions of C=N/C(Cl)=N\[C@H]1N[C@]1(O)CBr
- O=C(CBr)C1NCN=C(Cl)N1: reaction energy -38 kcal/mol
- OC1(CBr)CN=C(Cl)N=CN1: reaction energy -39 kcal/mol  ([1,5] shift of a group)
- C/N=C(Cl)\N=C1\NC1(O)CBr: reaction energy 4 kcal/mol  ([1,5] hydrogen shift)
- C=N/C(Cl)=N\C1N=C1CBr.O: reaction energy 23 kcal/mol  (loss of water)
Reactions of C=C1COC(CNC)CN1C
- C=C(C=O)N(C)CCCNC: reaction energy 2 kcal/mol
Reactions of CCCC(=C=S)CNC
- CCCC1=C([S-])[NH+](C)C1: reaction energy 9 kcal/mol  (ring closure (ring of 4))
- C=NC.CCCC#CS: reaction energy 33 kcal/mol
Reactions of OC1(Br)C=CO1
- O=C/C=C(/O)Br: reaction energy -24 kcal/mol  (ring opening)
- O=C/C=C(\O)Br: reaction energy -33 kcal/mol  (ring opening)
- Br.O=C1C=CO1: reaction energy -1 kcal/mol  (loss of hydrogen bromide)
- OC1=CC(Br)O1: reaction energy -4 kcal/mol  ([1,3] shift of a group)